Computed reactant, transition state and product (gas phase, electronic energies; from a machine-learned potential, ±0.7 kcal/mol)

C/[O+]=C(\O)CC1CO1 → C/[O+]=C1/CC(O)CO1

Start (Å)
C -0.37 -0.36 -1.10
C -0.58 0.20 0.26
O 0.24 1.00 0.79
O -1.65 -0.13 0.86
C -1.93 0.48 2.17
C 1.07 -0.34 -1.58
C 2.19 -0.77 -0.76
O 1.92 0.65 -0.95
H -0.78 -1.37 -1.14
H -0.99 0.25 -1.77
H 1.07 1.06 0.16
H -1.97 1.56 2.05
H -1.15 0.19 2.87
H -2.89 0.08 2.45
H 1.18 -0.36 -2.66
H 3.10 -1.10 -1.24
H 2.02 -1.13 0.25

Saddle point (Å), 37 kcal/mol above the start
C -0.37 -0.32 -1.13
C -0.49 0.10 0.32
O 0.52 0.25 1.00
O -1.71 0.28 0.71
C -1.95 0.69 2.09
C 1.10 -0.36 -1.47
C 1.95 -1.05 -0.50
O 1.77 0.90 -1.30
H -0.83 -1.29 -1.27
H -0.89 0.39 -1.77
H 1.53 1.23 -0.42
H -2.67 1.49 2.04
H -1.03 1.00 2.55
H -2.37 -0.17 2.60
H 1.29 -0.69 -2.50
H 3.02 -0.97 -0.66
H 1.60 -1.59 0.37

Product (Å), -14 kcal/mol from the start
C -0.49 -0.18 -1.25
C -0.57 0.04 0.22
O 0.49 -0.30 0.86
O -1.57 0.52 0.80
C -1.55 0.65 2.27
C 1.02 -0.36 -1.47
C 1.48 -0.86 -0.10
O 1.67 0.80 -1.88
H -1.05 -1.09 -1.48
H -0.92 0.64 -1.82
H 1.54 1.53 -1.27
H -2.51 1.09 2.51
H -0.73 1.31 2.54
H -1.44 -0.33 2.70
H 1.23 -1.11 -2.23
H 2.45 -0.49 0.21
H 1.42 -1.94 0.02

Bond lengths, start to saddle to product (Å; atoms in order): O3–H11 1.05, 2.00, 2.99; C7–O8 1.46, 2.11, 2.45; O3–C7 3.06, 2.45, 1.49; O8–H11 1.45, 0.97, 0.96


C[C@]1(F)CCO[C@]1(N)C#N → CC(F)(CCO)C(=N)C#N

Start (Å)
C 1.93 0.53 0.20
C 0.66 -0.26 0.17
F 0.72 -1.22 1.20
C 0.30 -0.99 -1.10
C -1.18 -1.31 -0.91
O -1.68 -0.33 0.03
C -0.64 0.53 0.45
N -0.74 0.92 1.82
C -0.67 1.75 -0.39
N -0.69 2.68 -1.09
H 2.78 -0.14 0.06
H 2.03 1.04 1.15
H 1.93 1.27 -0.60
H 0.45 -0.32 -1.95
H 0.91 -1.88 -1.23
H -1.75 -1.23 -1.83
H -1.33 -2.29 -0.47
H -1.59 1.43 1.98
H -0.73 0.10 2.40

Saddle point (Å), 61 kcal/mol above the start
C 2.03 0.52 -0.07
C 0.71 -0.16 0.19
F 0.88 -1.03 1.26
C 0.15 -0.98 -0.97
C -1.29 -1.26 -0.60
O -1.80 0.03 -0.21
C -0.42 0.81 0.60
N -1.01 0.78 1.81
C -0.41 2.08 -0.12
N -0.34 3.08 -0.70
H 2.77 -0.24 -0.31
H 2.35 1.06 0.81
H 1.95 1.21 -0.91
H 0.19 -0.37 -1.88
H 0.75 -1.88 -1.12
H -1.88 -1.63 -1.44
H -1.36 -1.95 0.23
H -1.94 0.21 0.98
H -0.62 0.02 2.35

Product (Å), 12 kcal/mol from the start
C 2.11 0.37 -0.02
C 0.71 -0.11 0.28
F 0.79 -1.07 1.29
C 0.05 -0.76 -0.92
C -1.35 -1.30 -0.65
O -2.28 -0.23 -0.56
C -0.12 1.03 0.87
N -0.60 1.08 2.04
C -0.31 2.17 -0.02
N -0.38 3.05 -0.76
H 2.71 -0.48 -0.37
H 2.57 0.79 0.87
H 2.09 1.13 -0.80
H -0.01 -0.03 -1.74
H 0.70 -1.57 -1.24
H -1.65 -1.93 -1.48
H -1.35 -1.91 0.25
H -2.62 -0.18 0.33
H -0.35 0.22 2.53

Changing bonds at start, saddle and product (Å; atoms numbered as listed): O6–C7 1.42, 1.78, 2.88; N8–H18 1.01, 1.37, 2.93; O6–H18 2.63, 1.22, 0.96


CO[C@@]12C[C@@H](C1)ON2C → C=CON(C)C(=C)OC

Start (Å)
C 0.38 0.87 -2.29
O 0.04 -0.26 -1.51
C -0.20 0.03 -0.19
C 0.78 0.74 0.79
C -0.50 0.71 1.63
C -1.31 0.97 0.35
O -0.71 -0.68 1.87
N -0.58 -1.22 0.50
C 0.47 -2.23 0.53
H -0.42 1.61 -2.27
H 0.52 0.52 -3.30
H 1.31 1.33 -1.94
H 1.03 1.75 0.45
H 1.65 0.21 1.16
H -0.64 1.26 2.56
H -2.33 0.60 0.32
H -1.21 1.99 -0.01
H 0.58 -2.59 -0.49
H 0.13 -3.04 1.16
H 1.43 -1.86 0.90

Saddle point (Å), 60 kcal/mol above the start
C 0.44 0.49 -2.27
O 0.20 -0.40 -1.20
C -0.43 0.17 -0.09
C 0.87 0.97 0.84
C 0.43 0.66 2.14
C -1.55 1.00 -0.34
O -0.33 -0.45 2.22
N -0.71 -0.92 0.88
C 0.08 -2.13 0.67
H -0.47 0.73 -2.81
H 1.13 -0.02 -2.94
H 0.90 1.42 -1.92
H 1.07 2.02 0.65
H 1.63 0.32 0.40
H 0.22 1.37 2.92
H -1.69 1.50 -1.28
H -2.14 1.31 0.51
H -0.22 -2.57 -0.28
H -0.17 -2.81 1.48
H 1.16 -1.95 0.67

Product (Å), 6 kcal/mol from the start
C -0.42 -0.02 -2.75
O -0.13 -0.62 -1.50
C -0.68 -0.01 -0.42
C 1.42 1.15 1.55
C 0.38 0.75 2.27
C -1.38 1.12 -0.42
O -0.62 -0.14 1.93
N -0.45 -0.81 0.71
C 0.61 -1.80 0.76
H -1.49 0.01 -2.92
H 0.06 -0.65 -3.49
H -0.01 0.99 -2.80
H 2.10 1.86 1.99
H 1.61 0.82 0.54
H 0.18 1.11 3.27
H -1.56 1.67 -1.32
H -1.77 1.50 0.51
H 0.52 -2.43 -0.12
H 0.43 -2.41 1.64
H 1.61 -1.38 0.81

Changing bonds at start, saddle and product (Å; atoms numbered as listed): C3–C4 1.56, 1.79, 3.10; C5–C6 1.54, 3.19, 3.23